Computed reactions and barriers (gas phase, no zero-point energy; relative to separate molecules; machine-learned potential, ±0.7 kcal/mol)

CNC1=C=[CH:1][CH2:2]C=N1>>CN/C(C#[CH:1])=N/C=[CH2:2]
broken C1–C2
Ea = 20.1 kcal/mol, energy change -8.7 kcal/mol

C[NH:1]C1=[C:2]=CCC=N1>>C/[N:1]=C1\N=CCC=[CH:2]1
broken N1–H3; formed C2–H3
Ea = 21.5 kcal/mol, energy change -43.7 kcal/mol

CNC1=[C:1]=CC[CH:2]=N1>>CNC1=N[CH:2]2CC=[C:1]12
formed C1–C2
Ea = 55.0 kcal/mol, energy change 24.0 kcal/mol

CNC1=C=[CH:1]C[CH:2]=N1>>CNC1=N[CH2:2]C[C:1]#C1
broken C1–H3; formed C2–H3
Ea = 57.7 kcal/mol, energy change 10.3 kcal/mol

C=N/[C:1](O)=[N:2]\C.N(=[CH2:3])[CH2:4][SiH3:5]>>C=N[C:1](O)([N:2](C)[SiH3:5])[CH2:3]N=[CH2:4]
broken C4–Si5; formed C1–C3, N2–Si5
Ea = 31.5 kcal/mol, energy change -25.6 kcal/mol

COC(=O)C1[O+:1]([B-:3](F)(F)[F:4])[CH2:2]1>>COC(=O)C([O:1][B:3](F)F)[CH2:2][F:4]
broken O1–C2, B3–F4; formed C2–F4
Ea = 41.8 kcal/mol, energy change -11.0 kcal/mol

COC(=O)[CH:1]1C[O+:2]1[B-:3](F)(F)[F:4]>>COC(=O)[CH:1](C[O:2][B:3](F)F)[F:4]
broken C1–O2, B3–F4; formed C1–F4
Ea = 43.5 kcal/mol, energy change -10.1 kcal/mol

COC(=O)[CH:1]1[O+:2]([B-](F)(F)F)[CH2:3]1>>COC(=O)[CH2:1]/[CH:3]=[O+:2]\[B-](F)(F)F
broken C1–O2, C3–H4; formed C1–H4
Ea = 52.0 kcal/mol, energy change -21.4 kcal/mol